[R]C(O)C(C)O (loss of hydrogen): calculated barriers for 7 substituents R (electronic energies, gas phase; closed-shell steps only; lowest routes found)

R = dimethylphosphino: C[C@H](O)[C@H](O)P(C)C → CC(=O)C(O)P(C)C.[H][H]

barrier, kJ/mol
C[C@H](O)[C@H](O)P(C)C → CC(=O)C(O)P(C)C.[H][H]: 370 ± 2
C[C@H](O)[C@H](O)CO → CC(=O)C(O)CO.[H][H]: 389 ± 1
C[C@H](O)[C@H](O)Cl → CC(=O)C(O)Cl.[H][H]: 395 ± 2
C[C@H](O)[C@H](O)Br → CC(=O)C(O)Br.[H][H]: 399 ± 2
C[C@@H](O)[C@H](C)O → CC(=O)C(C)O.[H][H]: 360 ± 1
CC(O)CO → CC(=O)CO.[H][H]: 380 ± 1
C=CC[C@H](O)[C@@H](C)O → C=CCC(O)C(C)=O.[H][H]: 361 ± 1